Computed reactions, easiest found (gas phase, no zero-point energy; reactants and products apart; closed-shell steps only; from a machine-learned potential)

{"reactant": "O=C1CC=C(O)C1", "reactions_kj_mol": [{"product": "O=C1CCC(=O)C1", "barrier": 270, "reaction_energy": -35, "error": 1, "type": "[1,3] hydrogen shift"}, {"product": "C=C(O)/C=C\\C=O", "barrier": 276, "reaction_energy": 71, "error": 1}, {"product": "C=C/C(O)=C\\C=O", "barrier": 308, "reaction_energy": 70, "error": 8}, {"product": "OC1=CCC(O)=C1", "barrier": 313, "reaction_energy": 41, "error": 1, "type": "[1,3] hydrogen shift"}, {"product": "OC1=CC=C(O)C1", "barrier": 328, "reaction_energy": 52, "error": 1, "type": "[1,3] hydrogen shift"}, {"product": "CC(=O)CC=C=O", "barrier": 369, "reaction_energy": 43, "error": 1}]}

{"reactant": "CCCNB(C)CC", "reactions_kj_mol": [{"product": "CB1CCCN1.CC", "barrier": 284, "reaction_energy": 22, "error": 2, "type": "loss of ethane"}, {"product": "CB=NCCC.CC", "barrier": 328, "reaction_energy": 110, "error": 2, "type": "loss of ethane"}, {"product": "C.CC=BNCCC", "barrier": 350, "reaction_energy": 209, "error": 2, "type": "loss of methane"}, {"product": "C=CC.CCB(C)N", "barrier": 396, "reaction_energy": 69, "error": 2, "type": "loss of propene"}, {"product": "CCB(C)NC(C)C", "barrier": 492, "reaction_energy": -10, "error": 2}]}

{"reactant": "CNC(=S)P(N)SN", "reactions_kj_mol": [{"product": "C/N=C(/S)P(N)SN", "barrier": 179, "reaction_energy": 76, "error": 2, "type": "[1,3] hydrogen shift"}, {"product": "CNC1(S)NSP1N", "barrier": 199, "reaction_energy": 99, "error": 2}, {"product": "C/N=C(\\[S-])[PH](=[NH2+])SN", "barrier": 222, "reaction_energy": 105, "error": 2, "type": "[1,3] hydrogen shift"}, {"product": "CNC(=S)P=N.NS", "barrier": 233, "reaction_energy": 189, "error": 3}, {"product": "C/N=C\\SP(N)SN", "barrier": 318, "reaction_energy": 28, "error": 2}]}

{"reactant": "COCC(P)=C=S", "reactions_kj_mol": [{"product": "C=C(P)C(=S)OC", "barrier": 187, "reaction_energy": -64, "error": 2, "type": "[1,3] shift of a group"}, {"product": "COCC(=P)C=S", "barrier": 190, "reaction_energy": -11, "error": 2, "type": "[1,3] hydrogen shift"}, {"product": "C=C(P)C=S.C=O", "barrier": 202, "reaction_energy": 39, "error": 2, "type": "loss of formaldehyde"}, {"product": "PC1=C(S)COC1", "barrier": 220, "reaction_energy": -73, "error": 2}, {"product": "COCC1=[PH]=C1S", "barrier": 250, "reaction_energy": 58, "error": 2}, {"product": "COC1C(P)=C1S", "barrier": 313, "reaction_energy": 101, "error": 2}]}

{"reactant": "CC/C=C(/C)Br.S=C=C1C=CO1", "reactions_kj_mol": [{"product": "C=C(Br)C(CC)S/C=C1\\C=CO1", "barrier": 62, "reaction_energy": -127, "error": 4, "type": "addition"}, {"product": "CC[C@H]1C(=S)C2=C[C@@H](O2)[C@@]1(C)Br", "barrier": 108, "reaction_energy": -55, "error": 4, "type": "[4+2] cycloaddition"}, {"product": "CC[C@H]1C(=S)C2=C[C@H](O2)[C@@]1(C)Br", "barrier": 109, "reaction_energy": -69, "error": 4, "type": "[4+2] cycloaddition"}]}

{"reactant": "C=CN(CC)CN=C", "reactions_kj_mol": [{"product": "C=NCC/C=N/CC", "barrier": 130, "reaction_energy": -30, "error": 2, "type": "[3,3] sigmatropic shift"}, {"product": "C=NCC/C=N\\CC", "barrier": 193, "reaction_energy": -12, "error": 3, "type": "[3,3] sigmatropic shift"}, {"product": "C=C=NCC.C=NC", "barrier": 274, "reaction_energy": 103, "error": 2}, {"product": "C=CN(C#[N+][CH2-])CC.[H][H]", "barrier": 347, "reaction_energy": 214, "error": 2, "type": "loss of hydrogen"}]}

{"reactant": "NN1CN2CC(O)(O)N2C1", "reactions_kj_mol": [{"product": "NN1CNN(CC(=O)O)C1", "barrier": 158, "reaction_energy": -100, "error": 3}, {"product": "NN1CN2CC(=O)N2C1.O", "barrier": 187, "reaction_energy": 8, "error": 3, "type": "loss of water"}, {"product": "CN1CN(N)CN1C(=O)O", "barrier": 268, "reaction_energy": -126, "error": 3}]}

{"reactant": "BCCC1=CC1.O=c1occ(O)o1", "reactions_kj_mol": [{"product": "BCCC1(C2OC(=O)OC2=O)CC1", "barrier": 35, "reaction_energy": -328, "error": 4, "type": "addition"}, {"product": "BCCC1=C[C@H]1O[C@@H]1OC=C(O)O1", "barrier": 210, "reaction_energy": 40, "error": 4, "type": "addition"}]}